Easiest reactions found, calculated (gas phase, electronic energies; products apart; closed-shell steps only; from a machine-learned potential, ±0.03 eV)

# CCC=C=CCN(C)CN
- C=N.CCC=C=CCNC: activation energy 2.43 eV, ΔE = +0.91 eV
- C#CCC.CN1CCC1N: activation energy 4.22 eV, ΔE = +0.94 eV